Calculated barriers (gas phase, electronic energies; relative to separate molecules; closed-shell steps only)

C=CCP(C)O.O=c1cncno1
- CP(O)C[C@H]1C[C@H]2N=CN1OC2=O: barrier 71 ± 4 kJ/mol
- CP(O)C[C@H]1CN2C=N[C@H]1C(=O)O2: barrier 82 ± 4 kJ/mol
- CP(O)/C=C/CC1N=CC(=O)ON1: barrier 155 ± 4 kJ/mol

C[C@H](O)[C@H](F)CCON
- C=CC(F)CCON.O: barrier 306 ± 3 kJ/mol
- C/C=C(\F)CCON.O: barrier 325 ± 3 kJ/mol

CC(C)C1(CN)CN(O)C1
- CC(C)C(C)(CN)CN=O: barrier 392 ± 3 kJ/mol
- C=N.CC(C)C1CN(O)C1: barrier 432 ± 3 kJ/mol

NCOCC1CO1
- OC1CNCOC1: barrier 241 ± 2 kJ/mol
- C=N.OCC1CO1: barrier 257 ± 2 kJ/mol
- NCOCCC=O: barrier 265 ± 9 kJ/mol
- CC(=O)COCN: barrier 271 ± 9 kJ/mol
- NCO/C=C/CO: barrier 276 ± 2 kJ/mol
- CN.O=CC1CO1: barrier 291 ± 2 kJ/mol
- C=O.NCC1CO1: barrier 334 ± 2 kJ/mol
- C=C1CO1.NCO: barrier 353 ± 2 kJ/mol